Calculated relative energies of isomers, kJ/mol (gas phase, no zero-point energy; best shapes found; from a machine-learned potential)

CCC1=CCC=C1  0
CCC1C=CC=C1  12 ± 1
CC/C=C1\C=CC1  124 ± 1
C/C=C\C1C=CC1  134 ± 1
CC[C@H]1[C@@H]2C=C[C@@H]21  201 ± 1

---

C/C(CCS)=C(C)\P=[NH+]/[O-]  0
C/C(CCS)=C(/C)[PH]#[N+][O-]  51 ± 9
C[C@@H]([PH]#[N+][O-])[C@@]1(C)CCS1  55 ± 9
C=C(CCS)C1(C)PN1O  56 ± 9
C=C(CCS)C(C)=[PH]=[NH+][O-]  144 ± 9

---

CC(=C=O)/C=C(/C)O  0
CC(=O)C=C=C(C)O  37 ± 1
CC(=O)/C=C1/CC1O  77 ± 1
CC(O)/C=C1/CC1=O  145 ± 1
C/C(O)=C/C1=C(O)C1  151 ± 1
CC(O)/C=C1C=C\1O  203 ± 1
OC1=C([C@@H]2C[C@@H]2O)C1  232 ± 1

---

Clc1ccc(C2=CCC=C2)cc1  0
Clc1ccc(C2C=CC=C2)cc1  20 ± 4
Clc1ccc(/C=C2\C=CC2)cc1  121 ± 4
Clc1ccc([C@H]2[C@@H]3C=C[C@@H]32)cc1  207 ± 4
Clc1ccc(CC2=CC=C2)cc1  276 ± 4

---

N[C@]12C[C@H](C[SiH2]O1)C2  0
N[C@]12C[C@H](C1)[C@@H]([SiH3])O2  210 ± 2
N=C1CC(C(O)[SiH3])C1  218 ± 2
NC1=C[C@H]([C@H](O)[SiH3])C1  227 ± 2
C=CC([SiH3])OC(=C)N  228 ± 2
NC1=C[C@@H]([C@H](O)[SiH3])C1  229 ± 2

---

C[C@@H]1[C@@H](S)CN[Si@@H]1C  0
CC[SiH](C)NCC=S  70 ± 2
CCC(S)C/N=[SiH]\C  172 ± 2
[CH2-][Si@H]1[NH2+]C[C@H](S)[C@H]1C  210 ± 2

---

CC1=PCC1CO  0
CC1=C(CO)CP1  10 ± 2
C=C(CO)C(C)=P  28 ± 2
C[C@@H]1PC[C@]12CO2  48 ± 2

---

CCCC1CC[SiH2]1  0
CC/C=C/CC[SiH3]  17 ± 2
CC[C@@H]1C[C@H]1C[SiH3]  40 ± 2

---

C#CCCC(=O)/C=C(\O)C(C)=O  0
C#CCCC(=O)C/C(O)=C\C=O  43 ± 2
C#CCC/C(O)=C/C(=O)C1CO1  112 ± 2
C#CCCC(=O)/C=C(\O)C1CO1  113 ± 2

---

CSc1coc(C)n1  0
C=C1OCC(=S)N1C  31 ± 2
C=C1N=C(SC)CO1  57 ± 2
C=C=NC(C=O)SC  165 ± 2
C#C/N=C(\CO)SC  208 ± 2